Calculated barriers (gas phase, electronic energies; closed-shell steps only; machine-learned potential)

C[C:4]#[C:3]CCS(=O)(C=[CH2:2])=[O:1] → C[C:4]1=[C:3]2CCS(=O)(=C[CH2:2]1)[O:1]2 (rearrangement): formed O1–C3, C2–C4; Ea = 60 ± 1 kcal/mol

C=[CH:2]S(=O)(CCC#CC)=[O:1] → C=[C:2]=S(=O)(CCC#CC)[OH:1] ([1,3] hydrogen shift): broken C2–H3; formed O1–H3; Ea = 66 ± 1 kcal/mol

C=[CH:3][S:2](=O)(=O)[CH2:1]CC#CC → C=[CH2:3].CC#CC[CH:1]=[S:2](=O)=O (loss of ethylene): broken C1–H4, S2–C3; formed C3–H4; Ea = 77 ± 2 kcal/mol

C=CS(=O)([CH2:2][CH2:1]C#[C:4]C)=[O:3] → C=CS(=O)(=[CH2:2])[O:3][C:4](C)=C=[CH2:1] ([3,3] sigmatropic shift): broken C1–C2; formed O3–C4; Ea = 79 ± 1 kcal/mol

C=[CH:2]S(=O)(CC[C:3]#[C:4]C)=[O:1] → C=[C:2]=S1(=O)CC[CH:3]=[C:4](C)[O:1]1 (rearrangement): broken C2–H5; formed O1–C4, C3–H5; Ea = 106 ± 1 kcal/mol